Computed reactions and their energies (gas phase, electronic energies; products apart; closed-shell steps only; ±0.03 eV)

**CCC(C)C=[N+]=[N-]**
1. CCC(C)C1N=N1; ΔE 0.30 eV
2. C[C@H]1C=NN[C@H]1C; ΔE -0.69 eV
3. CCC1C=NNC1; ΔE -0.59 eV
4. CC1C=NNCC1; ΔE -0.66 eV
5. CC/C(C)=C\N=N; ΔE 0.01 eV

* * *

**CC(CCC1CC1)OS(C)(=O)=O**
1. C=CCCC1CC1.CS(=O)(=O)O; ΔE 0.89 eV

* * *

**CCCCC(C)O[N+](=O)[O-]**
1. CCCCC(C)=O.O=NO; ΔE -0.96 eV
2. C/C=C\CCC.O=[N+]([O-])O; ΔE 0.85 eV

* * *

**COP(=O)(OC)OC(C)CCO**
1. C/C=C\CO.COP(=O)(O)OC; ΔE 0.85 eV
2. COP(=O)(OC)OCCC(C)O; ΔE -0.10 eV
3. COP1(O)(OC)OC1(C)CCO; ΔE 2.16 eV
4. COP1(O)(OC(C)CCO)CO1; ΔE 2.31 eV
5. C=CC(C)OP(=O)(OC)OC.O; ΔE 0.64 eV
6. COP1(O)(OC)OC(C)CC1O; ΔE 1.51 eV
7. C=C(C)OP(=O)(OC)OC.CO; ΔE 1.21 eV
8. CC(=O)CCO.CO[PH](=O)OC; ΔE 1.57 eV

* * *

**CC(CCS)OS(C)(=O)=O**
1. C=CCCS.CS(=O)(=O)O; ΔE 0.87 eV
2. C/C=C\CS.CS(=O)(=O)O; ΔE 0.83 eV
3. C=S(=O)(O)OC(C)CCS; ΔE 2.12 eV
4. C=CC(C)OS(C)(=O)=O.S; ΔE 1.01 eV
5. C=S.CC(C)OS(C)(=O)=O; ΔE 1.16 eV
6. CC(CCSO)OS(C)=O; ΔE 1.13 eV

* * *

**C#CCCC(C)O[N+](=O)[O-]**
1. C#CCCC(C)=O.O=NO; ΔE -0.97 eV

* * *

**CCCC(C)P(=O)(OC)OC**
1. CCCC(C)P1(O)(OC)CO1; ΔE 2.13 eV
2. CCCC(C)=P(O)(OC)OC; ΔE 2.00 eV
3. CCCC1CP1(O)(OC)OC; ΔE 2.65 eV
4. COP1(O)(OC)CCCC1C; ΔE 1.72 eV
5. C=O.CCCC(C)[PH](=O)OC; ΔE 1.99 eV
6. CCCC=P(OC)(OC)OC; ΔE 2.46 eV

* * *

**CCCCC(C)P(C)(C)=O**
1. C=P(C)(O)C(C)CCCC; ΔE 1.61 eV
2. CCCCC(C)=P(C)(C)O; ΔE 1.80 eV
3. C=C(C)P(C)(C)=O.CCC; ΔE 0.92 eV
4. C.C=[P+]([O-])C(C)CCCC; ΔE 1.81 eV
5. CCC1CC(C)[PH](C)(C)O1; ΔE 1.80 eV
6. CCP1(C)(C)OCCC1C; ΔE 1.93 eV

* * *

**CC(CCCO)OP(=O)(O)O**
1. C/C=C\CCO.O=P(O)(O)O; ΔE 0.74 eV
2. C=CCCCO.O=P(O)(O)O; ΔE 0.82 eV
3. C/C=C/CCO.O=P(O)(O)O; ΔE 0.70 eV
4. C=O.CCC(C)OP(=O)(O)O; ΔE 0.80 eV

* * *

**CSCCC(C)N[N+](=O)[O-]**
1. CSCCC(C)/N=[N+](\[O-])O; ΔE 0.37 eV
2. CSCCC(C)=N.O=NO; ΔE 0.03 eV
3. C=CCCSC.N=[N+]([O-])O; ΔE 1.45 eV
4. C/C=C/CSC.N=[N+]([O-])O; ΔE 1.30 eV

* * *

**CC(CCF)OP(=O)(O)O**
1. C=CCCF.O=P(O)(O)O; ΔE 0.82 eV
2. C/C=C\CF.O=P(O)(O)O; ΔE 0.83 eV
3. C=CC(C)OP(=O)(O)O.F; ΔE 0.66 eV
4. CC1CCOP(O)(O)(F)O1; ΔE -0.06 eV
5. CC1(CCF)OP1(O)(O)O; ΔE 1.99 eV

* * *

**CC(CCC#N)OP(=O)(O)O**
1. C=CCCC#N.O=P(O)(O)O; ΔE 1.02 eV
2. CC1CC(C#N)P(O)(O)(O)O1; ΔE 1.29 eV
3. CC1CCC(=O)N=P(O)(O)O1; ΔE 1.02 eV
4. CC1(CCC#N)OP1(O)(O)O; ΔE 2.18 eV
5. CC(CC=C=N)OP(=O)(O)O; ΔE 1.25 eV
6. C#N.C=CC(C)OP(=O)(O)O; ΔE 1.64 eV
7. N=C1CCC(OP(=O)(O)O)C1; ΔE 0.35 eV